Calculated reaction energies (gas phase, electronic energies; ±0.03 eV)

C/C=C1/C[C:1]([SH:2])=[C:3](C)N1C → C/C=C1/C[C@H:1]2[S:2][C@@:3]2(C)N1C (rearrangement): broken S2-H4; formed C1-H4, S2-C3; ΔE -0.12 eV

CC1=C([SH:2])C/C(=[CH:1]/C)N1C → CC1=C([S-:2])CC([CH2:1]C)=[N+]1C ([1,5] hydrogen shift): broken S2-H3; formed C1-H3; ΔE +0.17 eV

C/C=C1\N(C)[C:4](C)=[C:2]([SH:3])[CH2:1]1 → C/C=C1\N(C)[C:4](C)([SH:3])[CH:2]=[CH:1]1 (rearrangement): broken C1-H5, C2-S3; formed C2-H5, S3-C4; ΔE -0.05 eV

CN1C([CH3:4])=[C:3](S)C/[C:2]1=[CH:1]/C → CN1C(=[CH2:4])[C@:3]2(S)C[C@:2]12[CH2:1]C (rearrangement): broken C4-H5; formed C1-H5, C2-C3; ΔE +1.35 eV